Isomers, calculated energies in kJ/mol (gas phase, no zero-point energy; best shapes found; ±2 kJ/mol)

CCC(=O)NC#CO  0
CC/C(O)=N\C#CO  30
OC1=C=NC(O)CC1  66
C[C@H]1[C@@H](O)N1C#CO  164

---

C#CC(=S)NC  0
C#CSC(C)=N  15
C#CC(=N)SC  22
C=C1N=C1SC  79
CSC1=CC1=N  83
C#C[C-](N)[S+]=C  173

---

CCN(C=N)C(C)=N  0
C=C(N)N(C=N)CC  37
C=C([NH-])[NH+](C=N)CC  236

---

CC1=NC(C)(C)C(CC[SiH3])C1  0
CC1=CC(CC[SiH3])C(C)(C)N1  32
CC(=N)CC(CC[SiH3])=C(C)C  73